Computed reactions, easiest found (gas phase, no zero-point energy; products apart; ±0.6 kcal/mol)

reaction, barrier, reaction energy (kcal/mol)
CS[C@@](C)(F)[C@H](C)O -> C=C(SC)C(C)O.F | 44 | 17
CS[C@@](C)(F)[C@H](C)O -> CS/C(C)=C(/C)O.F | 54 | 7
CS[C@@](C)(F)[C@H](C)O -> C=C(F)C(C)O.CS | 65 | 26
CS[C@@](C)(F)[C@H](C)O -> C=CC(C)(F)SC.O | 72 | 15
CS[C@@](C)(F)[C@H](C)O -> CSC[C@@H](F)[C@H](C)O | 97 | 2